[R]c1cc(C=O)[nH]n1 ([1,5] hydrogen shift): calculated barriers against R (gas phase, no zero-point energy; closed-shell steps only; lowest routes found; ±0.6 kcal/mol)

R = amino: Nc1cc(C=O)[nH]n1 → NC1=CC(C=O)N=N1

barrier, kcal/mol
Nc1cc(C=O)[nH]n1 → NC1=CC(C=O)N=N1: 55.7
CC(=O)Nc1cc(C=O)[nH]n1 → CC(=O)NC1=CC(C=O)N=N1: 55.9
Cc1cc(C=O)[nH]n1 → CC1=CC(C=O)N=N1: 58.1
O=Cc1ccn[nH]1 → O=CC1C=CN=N1: 59.4
COc1cc(C=O)[nH]n1 → COC1=CC(C=O)N=N1: 59.5
NC(=O)c1cc(C=O)[nH]n1 → NC(=O)C1=CC(C=O)N=N1: 60.3
O=Cc1cc(F)n[nH]1 → O=CC1C=C(F)N=N1: 60.8